Calculated relative energies of isomers, kJ/mol (electronic energies, gas phase; best shapes found; ±2 kJ/mol)

isomer,energy
C[C@@H]1C(=S)CC(=N)[C@@H]1N,0
CC(=S)[C@@H](C)[C@@H](N)C#N,3
C=C(S)[C@@H](C)[C@@H](N)C#N,22
C/C=C(/S)CN=C=CN,166

isomer,energy
CC1(Br)CCC(=S)C1,0
C[C@@H]1CCC(=S)[C@@H]1Br,13
CC1CCC(S)=C1Br,13
C[C@@H]1CC=C(S)[C@@H]1Br,16
C=C(C)C(Br)C(=C)S,99
C=CCC/C(S)=C/Br,107

isomer,energy
C[C@@](C=N)(CF)[C@@H](O)F,0
N=CC[C@@H](CF)[C@@H](O)F,14
N[C@@H]1C[C@@]1(CF)[C@@H](O)F,44
NC(CF)/C(=C/O)CF,56

isomer,energy
CC(C=O)C(/C=N/CCl)=C\F,0
C/C(C=O)=C(\C=N\CCl)CF,14
CC(=C/O)/C(/C=N/CCl)=C\F,23
C[C@@]1(C=O)[C@H](F)[C@H]1/C=N/CCl,32

isomer,energy
CC(O)(C#N)C(N)=O,0
CC(O)(C#N)C(=N)O,62
C[C@@]1(C#N)O[C@@]1(N)O,123

isomer,energy
CC#C/C(=C/F)CC,0
CC#CC1(CF)CC1,37
C=C=C=C(CC)CF,52
C=C=C1[C@@H](CC)[C@H]1F,101

isomer,energy
C=C1C=C(C(C)CCC)S1,0
CC1=C([C@@H]2CCC[C@@H]2C)S1,32
CCCC(C)C#CC(C)=S,32
C=C(S)C#CC(C)CCC,52
CCC[C@@H]1C[C@@H]1C1=C(C)S1,127

isomer,energy
CC(=N)C(C)BO,0
BOC(C)C(C)=N,95
CC(=N)C1(C)[BH2-][OH+]1,231
C[BH2-]C(C)(O)C#[NH+],347

isomer,energy
CCC1(C)[SiH2]NCS1,0
CCC(C)S/C=N\[SiH3],72
CCC(C)([SiH3])NC=S,96
CCC(C)([SiH3])SC=N,121

isomer,energy
C#CC(=C)/N=C/C,0
C=C=C1CC(C)=N1,23
C#CC1=NC(C)C1,27
C=C=C1CC2CN12,116